Calculated reaction energies (gas phase, no zero-point energy; reactants and products apart; closed-shell steps only)

Start: CON=C=C=O.FC#C[C-]1C2O[S+]12
* CO[N-]C(=C=O)C(F)=C=C1C2O[S+]12, ΔE = -18.3 ± 2.2 kcal/mol  (addition)
* CON=C=C([O-])C(F)=C=C1C2O[S+]12, ΔE = -2.4 ± 2.2 kcal/mol  (addition)
* CON(C#C[O-])C(F)=C=C1C2O[S+]12, ΔE = -2.9 ± 2.2 kcal/mol  (addition)

* * *

Start: CN(C)/C=C/N.CS
* CSC(CN)N(C)C, ΔE = -19.8 ± 0.6 kcal/mol  (addition)
* CNC.CS/C=C/N, ΔE = -3.2 ± 0.6 kcal/mol

* * *

Start: CSCC(=O)C(N)NO
* CSCC(=O)/C=N\O.N, ΔE = +9.4 ± 0.6 kcal/mol  (loss of ammonia)
* CSC[C@@]1(O)ON[C@H]1N, ΔE = +11.0 ± 0.6 kcal/mol
* CSCC(=O)O.N=CN, ΔE = -40.9 ± 0.6 kcal/mol
* CSCC(=O)C(=N)N.O, ΔE = -35.7 ± 0.6 kcal/mol  (loss of water)
* CSCC(=O)C=N.NO, ΔE = +20.6 ± 0.6 kcal/mol
* CSC/C(O)=C(\N)NO, ΔE = +10.5 ± 0.6 kcal/mol  ([1,3] hydrogen shift)